Calculated reaction path (gas phase, no zero-point energy; machine-learned potential, ±1.5 kJ/mol)

CC1(C)CC=CC(O)C1 → CC1(C)C=CC=CC1.O (loss of water)

Reactant (Å):
C -1.20 -1.78 -0.12
C -0.09 -0.75 -0.29
C 0.97 -1.30 -1.25
C 0.57 -0.51 1.08
C 1.38 0.75 1.11
C 0.87 1.87 0.57
C -0.51 1.80 -0.02
O -1.51 1.73 1.00
C -0.68 0.56 -0.89
H -1.65 -2.03 -1.08
H -1.98 -1.40 0.54
H -0.80 -2.71 0.31
H 1.79 -0.60 -1.35
H 0.54 -1.46 -2.24
H 1.36 -2.25 -0.89
H -0.21 -0.44 1.84
H 1.19 -1.37 1.33
H 2.36 0.76 1.56
H 1.42 2.80 0.56
H -0.70 2.69 -0.64
H -1.27 2.34 1.70
H -1.74 0.44 -1.08
H -0.20 0.77 -1.85

Transition state (Å), 251 kJ/mol above it:
C 0.15 -0.33 -2.06
C 0.33 -0.49 -0.55
C 1.26 -1.67 -0.27
C 0.96 0.79 0.02
C 0.12 1.91 0.15
C -1.17 1.73 0.64
C -1.44 0.40 1.02
O -0.03 -0.04 2.26
C -1.05 -0.73 0.11
H -0.51 0.51 -2.28
H -0.29 -1.23 -2.49
H 1.11 -0.15 -2.55
H 1.39 -1.81 0.80
H 2.24 -1.50 -0.72
H 0.84 -2.59 -0.69
H 0.70 0.41 1.36
H 1.98 0.96 -0.29
H 0.53 2.92 0.09
H -1.76 2.55 1.01
H -2.28 0.21 1.67
H -0.13 0.70 2.88
H -1.06 -1.66 0.67
H -1.82 -0.80 -0.66

Product (Å), at +3 kJ/mol:
C -0.09 -0.22 -2.14
C 0.24 -0.43 -0.66
C 1.16 -1.64 -0.50
C 0.93 0.82 -0.17
C 0.24 1.85 0.35
C -1.21 1.76 0.53
C -1.83 0.58 0.41
O 0.97 -0.32 2.92
C -1.06 -0.67 0.13
H -0.80 0.59 -2.27
H -0.52 -1.13 -2.57
H 0.82 0.02 -2.71
H 1.45 -1.77 0.54
H 2.06 -1.53 -1.11
H 0.64 -2.55 -0.83
H 0.90 0.34 2.22
H 2.00 0.90 -0.33
H 0.75 2.76 0.63
H -1.76 2.66 0.77
H -2.90 0.51 0.58
H 0.54 0.09 3.67
H -0.81 -1.15 1.09
H -1.68 -1.39 -0.42

Changing bonds at start, saddle and product (Å; atoms numbered as listed): C4-H16 1.09, 1.42, 2.43; C7-O8 1.44, 1.93, 3.86; O8-H16 2.67, 1.25, 0.96